[1,3] hydrogen shift, calculated reaction energy and barrier (gas phase, no zero-point energy; closed-shell steps only; machine-learned potential)

(reaction energy, barrier; kcal/mol)
- NC(O)=C=C[SiH3] → NC(=O)/C=C/[SiH3]: -39.7 ± 0.4, 29.1 ± 0.4
- C#CC#CC(O)(F)P(S)SC → C#CC#CC(O)(F)P([S-])[SH+]C: 17.0 ± 0.8, 32.2 ± 0.8
- CC/C(C)=C(\O)NNC → CC/C(C)=C(\[O-])[NH2+]NC: 19.4 ± 0.6, 39.0 ± 0.6
- N=C=C=NO → N=C=CN=O: -9.9 ± 0.4, 39.1 ± 0.4
- CC(C)(OCNN)C(N)=O → CC(C)(OCNN)C(=N)O: 12.9 ± 0.7, 56.8 ± 0.7
- C=C(CN(S)C(=C)N)SC → C=C(CN(S)C(C)=N)SC: -8.1 ± 0.7, 59.7 ± 0.7
- C=C(P)/C=N\C[SiH3] → CC(=P)/C=N\C[SiH3]: -2.2 ± 0.5, 61.2 ± 0.5
- CC/C(=C\O)C(C)OC → CC[C@H](C=O)[C@@H](C)OC: -6.6 ± 0.4, 67.2 ± 0.4
- C=C1CCP(O)N1 → CC1=NP(O)CC1: 0.3 ± 0.5, 69.5 ± 0.5
- O=C1CNCC12CN2 → OC1=CNCC12CN2: 12.5 ± 0.6, 83.2 ± 0.6